Calculated reactions, lowest barriers found (gas phase, electronic energies; relative to separate molecules; products apart, ions in contact; closed-shell steps only; machine-learned potential)

C=CC(=C)C.CC(C)(C)CN=[N+]=[N-]
  C=CC1(C)CN(CC(C)(C)C)N=N1   barrier 21 ± 1 kcal/mol, energy change -23 ± 1 kcal/mol

CC(=O)NCN=[N+]=[N-].CS
  C/[SH]=N\CNC(C)=O.N#N   barrier 34 ± 1 kcal/mol, energy change -23 ± 1 kcal/mol
  CS/[N+]([NH-])=N\CNC(C)=O   barrier 47 ± 1 kcal/mol, energy change 17 ± 1 kcal/mol

CS.[N-]=[N+]=NCC1CCC1
  CS[N+](=[N-])NCC1CCC1   barrier 43 ± 1 kcal/mol, energy change 13 ± 1 kcal/mol
  CN=[N+]=NCC1CCC1.[SH-]   barrier 67 ± 2 kcal/mol, energy change 63 ± 2 kcal/mol

CO.[N-]=[N+]=NCc1ccc(Cl)cc1
  N=NN(CO)Cc1ccc(Cl)cc1   barrier 55 ± 1 kcal/mol, energy change -16 ± 1 kcal/mol

CN=[N+]=[N-].CO
  CN[N+](=[N-])OC   barrier 46 ± 1 kcal/mol, energy change 30 ± 1 kcal/mol
  C/N=[N+](/[NH-])OC   barrier 63 ± 1 kcal/mol, energy change 36 ± 1 kcal/mol
  C/N=N/N(C)O   barrier 92 ± 1 kcal/mol, energy change 15 ± 1 kcal/mol

COO.[N-]=[N+]=NCc1cccs1
  CO.[N-]=[N+]=NCC1=CC=CS1=O   barrier 38 ± 2 kcal/mol, energy change -20 ± 1 kcal/mol

C=COC.CCCN=[N+]=[N-]
  CCCN1N=NCC1OC   barrier 22 ± 1 kcal/mol, energy change -27 ± 1 kcal/mol
  CCCN1CC(OC)N=N1   barrier 25 ± 1 kcal/mol, energy change -25 ± 1 kcal/mol
  CCC/N=N\N1CC1OC   barrier 49 ± 1 kcal/mol, energy change 6 ± 1 kcal/mol

C=COC.N#CCN=[N+]=[N-]
  COC1CN=NN1CC#N   barrier 19 ± 1 kcal/mol, energy change -28 ± 1 kcal/mol
  COCCN=C=CN=[N+]=[N-]   barrier 55 ± 1 kcal/mol, energy change 11 ± 1 kcal/mol

CCN=[N+]=[N-].CN
  CC/N=N/[N-][NH2+]C   barrier 25 ± 1 kcal/mol, energy change 23 ± 1 kcal/mol

C=P(C)(C)C.[N-]=[N+]=NCC(F)(F)F
  CP1(C)(C)CN=NN1CC(F)(F)F   barrier 3 ± 1 kcal/mol, energy change -28 ± 1 kcal/mol

CN=[N+]=[N-].[CH3][Mg][Cl]
  C[NH][Mg-]([Cl])[CH2][N+]#N   barrier 68 ± 1 kcal/mol, energy change -26 ± 1 kcal/mol

O=[N+]([O-])O.[N-]=[N+]=NCCO
  O=[N+]([O-])OCCO.[N-]=[N+]=N   barrier 41 ± 1 kcal/mol, energy change 2 ± 1 kcal/mol